Isomers, calculated energies in kcal/mol (gas phase, no zero-point energy; best shapes found; ±0.7 kcal/mol)

| isomer | energy |
|---|---|
| C=C(CCC)C(N)(O)CN | 0.0 |
| CCC[C@@]1(C)NC[C@@]1(N)O | 7.1 |
| CCC[C@@]1(C)N[C@]1(O)CN | 11.2 |